Calculated start, saddle point and product (gas phase, electronic energies; ±0.5 kcal/mol)

OCC(CP)SBr → OC[S+](Br)[CH-]CP ([1,2] shift of a group)

15
reactant, positions in Å
O -0.1 -1.6 -1.6
C 0.9 -0.7 -1.2
C 0.3 0.5 -0.4
C -0.6 -0.0 0.8
P 0.5 -0.9 2.1
S -0.6 1.5 -1.6
Br -1.5 3.0 -0.3
H -0.7 -1.2 -2.2
H 1.4 -0.2 -2.1
H 1.6 -1.2 -0.6
H 1.1 1.1 0.0
H -1.3 -0.8 0.4
H -1.1 0.8 1.2
H -0.6 -1.1 3.0
H 1.0 0.3 2.7

15
transition state, 62.9 kcal/mol above the reactant
O -0.7 -1.5 -1.6
C 0.4 -0.7 -1.6
C 0.3 1.0 0.1
C -0.4 0.0 1.1
P 0.9 -1.1 1.9
S -0.2 1.4 -1.4
Br -1.6 3.3 -1.0
H -1.3 -1.2 -2.3
H 0.9 -0.5 -2.6
H 1.1 -1.1 -0.9
H 1.0 1.6 0.6
H -1.1 -0.6 0.5
H -0.9 0.6 1.8
H 0.0 -1.5 2.9
H 1.5 -0.1 2.7

15
product, 21.1 kcal/mol relative to the reactant
O -1.2 -0.9 -1.5
C 0.1 -0.5 -1.7
C 0.5 1.1 0.5
C -0.2 0.0 1.3
P 1.2 -1.2 1.7
S 0.5 1.2 -1.1
Br -1.7 2.0 -2.4
H -1.8 -0.3 -1.9
H 0.3 -0.4 -2.8
H 0.8 -1.1 -1.3
H 0.8 2.0 1.0
H -0.9 -0.5 0.8
H -0.6 0.4 2.2
H 0.5 -1.9 2.8
H 1.9 -0.4 2.6

Changing bonds at start, saddle and product (Å; atoms numbered as listed): C2–C3 1.53, 2.44, 2.76; C2–S6 2.65, 2.19, 1.85